Addition, calculated (gas phase, electronic energies; relative to separate molecules; closed-shell steps only; ±2 kJ/mol)

barrier, reaction energy in kJ/mol
C/C=C/N(C)C.Cl | CCC(Cl)N(C)C | 17 | -87
B.O=C=C[N+](=O)[O-] | BO/C=C/[N+](=O)[O-] | 38 | -252
CS.CS/C=C/N(C)C | CSCC(SC)N(C)C | 108 | -73
CNC.COC=C=O | CNCC([C]O)OC | 283 | 49
CCO.O=C=CC1CCC1 | CCO/C(O)=C/C1CCC1 | 120 | -69
C=P.NCC=C=O | C=PC(=O)CCN | 143 | -125